Calculated barriers (electronic energies, gas phase; relative to separate molecules; closed-shell steps only)

Reactions of C=C(Cl)C1C=N1.CPCCF
→ C=C(Cl)C1C=N[PH]1(C)CCF: barrier 112 ± 9 kJ/mol
→ CP(CCF)C[C@H](Cl)[C@H]1C=N1: barrier 208 ± 3 kJ/mol  (addition)
→ C=C(Cl)C/C=N\CPCCF: barrier 214 ± 9 kJ/mol

---

Reactions of CC(=O)CCOO.CN(C)C
→ CC(=O)CCO.C[N+](C)(C)[O-]: barrier 119 ± 3 kJ/mol

---

Reactions of NCC1=C[C@H](N)C[C@@H]1COCl
→ N.NCC1=CC=CC1COCl: barrier 279 ± 3 kJ/mol  (loss of ammonia)
→ NC[C@@H]1[C@@H](COCl)C[C@H]2N[C@@H]12: barrier 336 ± 3 kJ/mol
→ C=C(CN)C(CC=N)COCl: barrier 423 ± 3 kJ/mol
→ CC(COCl)/C(=C\C=N)CN: barrier 426 ± 3 kJ/mol

---

Reactions of CC[C@H](S)[C@@H](F)CO
→ CCC(S)/C=C\O.F: barrier 284 ± 2 kJ/mol  (loss of hydrogen fluoride)
→ C/C=C/C(F)CO.S: barrier 304 ± 2 kJ/mol  (loss of hydrogen sulfide)
→ C/C=C\C(F)CO.S: barrier 315 ± 3 kJ/mol  (loss of hydrogen sulfide)

---

Reactions of C=C1CSCCNO1
→ CC(=O)CSCC=N: barrier 122 ± 3 kJ/mol
→ O=C1CNCCSC1: barrier 153 ± 9 kJ/mol  ([1,3] shift of a group)
→ C=C(C)ONCC=S: barrier 242 ± 2 kJ/mol
→ CC12CSCCN1O2: barrier 298 ± 2 kJ/mol
→ C=CNOC(=C)CS: barrier 342 ± 2 kJ/mol

---

Reactions of C[C@@H]1O[C@](C#CN)(SN)O1
→ CC=O.NC#CC(=O)SN: barrier 120 ± 3 kJ/mol  (retro-[2+2] cycloaddition)

---

Reactions of C=P.COO
→ COOPC: barrier 106 ± 1 kJ/mol  (addition)

---

Reactions of FC1CCNN1.[O-]C(F)=C=[NH+]P
→ O=C(F)[C@H](NP)[C@@]1(F)CCNN1: barrier 74 ± 4 kJ/mol  (addition)

---

Reactions of CC1N/C1=C/Cl.N#CCN=C=O
→ CC1/C(=C\Cl)[NH+]1/C([O-])=N/CC#N: barrier 30 ± 4 kJ/mol  (addition)
→ C=C=N[C@]1([C@H](Cl)N=C=O)N[C@@H]1C: barrier 276 ± 9 kJ/mol
→ CC1/C(=C\Cl)N1CN=C=O.[C-]#[NH+]: barrier 342 ± 4 kJ/mol

---

Reactions of C/C=C(/C)CC(F)S
→ C/C=C(/C)CC=S.F: barrier 196 ± 2 kJ/mol  (loss of hydrogen fluoride)
→ CC=C(C)C.FC=S: barrier 328 ± 9 kJ/mol

---

Reactions of CNC(F)(O[SiH2]O)C(=N)O
→ CNC(F)(O[SiH2]O)C(N)=O: barrier 153 ± 3 kJ/mol  ([1,3] hydrogen shift)
→ CN[C@]1(F)O[SiH2]O[C@@]1(N)O: barrier 180 ± 3 kJ/mol
→ CN[C@]1(F)O[Si@@H](O)N=C1O.[H][H]: barrier 196 ± 3 kJ/mol  (loss of hydrogen)
→ C/N=C(/F)C(=N)O.O[SiH2]O: barrier 230 ± 3 kJ/mol
→ CNC1(F)O[SiH2]OC1=N.O: barrier 268 ± 3 kJ/mol  (loss of water)

---

Reactions of FC1=C(S)CCC12CC2
→ CCC1=C(F)C(S)=CC1: barrier 261 ± 3 kJ/mol
→ CCC1=C(F)C(=S)CC1: barrier 280 ± 3 kJ/mol
→ CCC1(C(F)=C=S)CC1: barrier 305 ± 3 kJ/mol
→ FC1=C2CCC1(S)CC2: barrier 352 ± 9 kJ/mol  ([1,3] shift of a group)